Computed reactions, easiest found (gas phase, electronic energies; products apart; closed-shell steps only)

NC(=O)C1COC(=O)C1
→ N=C(O)C1COC(=O)C1: barrier 47.3 ± 0.6 kcal/mol, ΔE = +12.1 ± 0.6 kcal/mol
→ O=C1CC(CO)C(=O)N1: barrier 59.1 ± 0.6 kcal/mol, ΔE = -2.4 ± 0.6 kcal/mol
→ O=C1N[C@@]2(O)C[C@@H]1CO2: barrier 63.3 ± 0.6 kcal/mol, ΔE = +16.8 ± 0.6 kcal/mol
→ N/C(O)=C1\COC(=O)C1: barrier 66.4 ± 0.6 kcal/mol, ΔE = +23.7 ± 0.6 kcal/mol
→ NC(=O)C(C=O)CC=O: barrier 78.8 ± 0.6 kcal/mol, ΔE = +19.2 ± 0.6 kcal/mol
→ NC(=O)C1C=C(O)OC1: barrier 80.3 ± 0.6 kcal/mol, ΔE = +22.4 ± 0.6 kcal/mol
→ N=C=O.O=C1CCCO1: barrier 87.6 ± 0.6 kcal/mol, ΔE = +16.1 ± 0.6 kcal/mol

CS(=O)(=O)[C@@H]1C(=O)OC[C@H]1N
→ CS(=O)([O-])=C1C(=O)OCC1[NH3+]: barrier 48.0 ± 0.8 kcal/mol, ΔE = +26.3 ± 0.8 kcal/mol
→ CS(=O)(O)=C1C(=O)OCC1N: barrier 55.9 ± 0.8 kcal/mol, ΔE = +36.8 ± 0.8 kcal/mol
→ CS(=O)(O)=CC(=O)OCC=N: barrier 63.8 ± 0.8 kcal/mol, ΔE = +54.2 ± 0.8 kcal/mol
→ C=S1(=O)OC2(O)OCC(N)C21: barrier 71.9 ± 0.8 kcal/mol, ΔE = +62.4 ± 0.8 kcal/mol

C#C[C@@H]1COC(=O)[C@@H]1CCO
→ C#C[C@@H]1CO[C@]2(O)OCC[C@H]12: barrier 43.2 ± 0.5 kcal/mol, ΔE = +3.4 ± 0.5 kcal/mol
→ C=C=CCOC(=O)/C=C/CO: barrier 59.8 ± 0.4 kcal/mol, ΔE = +16.6 ± 0.4 kcal/mol
→ C#C[C@@H]1COC(=O)[C@@H]1C=C.O: barrier 72.1 ± 0.4 kcal/mol, ΔE = +14.9 ± 0.4 kcal/mol
→ C#CC(CO)C(=C=O)CCO: barrier 81.9 ± 0.4 kcal/mol, ΔE = +36.1 ± 0.5 kcal/mol
→ C#C[C@H](C=O)[C@H](C=O)CCO: barrier 83.9 ± 0.5 kcal/mol, ΔE = +25.1 ± 0.5 kcal/mol
→ C#CC(=C)C(CCO)C(=O)O: barrier 88.4 ± 0.4 kcal/mol, ΔE = +7.5 ± 0.4 kcal/mol
→ C#CC1CCCOC(=O)OC1: barrier 99.4 ± 0.5 kcal/mol, ΔE = +3.4 ± 0.4 kcal/mol

NCC1CCOC1=O
→ NCC1=C(O)OCC1: barrier 53.9 ± 0.6 kcal/mol, ΔE = +22.1 ± 0.6 kcal/mol
→ C=N.OC1=CCCO1: barrier 55.2 ± 0.6 kcal/mol, ΔE = +49.5 ± 0.6 kcal/mol
→ O[C@@]12NC[C@@H]1CCO2: barrier 64.4 ± 0.6 kcal/mol, ΔE = +27.3 ± 0.6 kcal/mol
→ NCC(C=O)CC=O: barrier 82.7 ± 0.6 kcal/mol, ΔE = +21.9 ± 0.6 kcal/mol
→ O[C@@]12NC[C@H]1CCO2: barrier 84.3 ± 0.6 kcal/mol, ΔE = +58.5 ± 0.6 kcal/mol
→ C=CC(CN)C(=O)O: barrier 93.2 ± 0.6 kcal/mol, ΔE = +9.3 ± 0.6 kcal/mol
→ C=N.O=C1CCCO1: barrier 104.5 ± 0.6 kcal/mol, ΔE = +24.7 ± 0.6 kcal/mol

O=C1OC[C@@H](B(O)O)[C@@H]1C1CCC1
→ O=C1OB(O)[C@H](CO)[C@@H]1C1CCC1: barrier 56.2 ± 0.9 kcal/mol, ΔE = +7.4 ± 0.9 kcal/mol
→ OB1O[C@@]2(O)OC[C@@H]1[C@@H]2C1CCC1: barrier 57.1 ± 0.9 kcal/mol, ΔE = +17.1 ± 0.9 kcal/mol
→ C=CCC[C@@H]1C(=O)OC[C@H]1B(O)O: barrier 81.8 ± 2.2 kcal/mol, ΔE = -4.9 ± 0.9 kcal/mol
→ O=C1OCC(CC2CCC2)B(O)O1: barrier 98.6 ± 0.9 kcal/mol, ΔE = +4.8 ± 0.9 kcal/mol

O=C1OC[C@@H](CCl)[C@@H]1S
→ O[C@@]12OC[C@@H](CCl)[C@@H]1S2: barrier 33.0 ± 0.6 kcal/mol, ΔE = +21.9 ± 0.6 kcal/mol
→ O=C1S[C@H]1[C@@H](CO)CCl: barrier 47.0 ± 0.6 kcal/mol, ΔE = +27.0 ± 0.6 kcal/mol
→ C=C1COC(=O)C1S.Cl: barrier 67.0 ± 0.7 kcal/mol, ΔE = +18.6 ± 0.6 kcal/mol
→ O=C=C(S)C(CO)CCl: barrier 77.8 ± 0.6 kcal/mol, ΔE = +29.9 ± 0.7 kcal/mol
→ O=C1OCC[C@@H](Cl)[C@@H]1S: barrier 77.8 ± 0.6 kcal/mol, ΔE = +2.8 ± 0.6 kcal/mol
→ OC1=C(S)C(CCl)CO1: barrier 78.2 ± 0.6 kcal/mol, ΔE = +17.1 ± 0.6 kcal/mol
→ O=C[C@@H](S)[C@@H](C=O)CCl: barrier 84.2 ± 0.6 kcal/mol, ΔE = +20.2 ± 0.6 kcal/mol
→ O/C(=C/S)OC/C=C/Cl: barrier 85.9 ± 0.6 kcal/mol, ΔE = +45.2 ± 0.6 kcal/mol
→ [O-]C1=C[SH+]C(CCl)CO1: barrier 90.0 ± 2.1 kcal/mol, ΔE = +50.7 ± 0.6 kcal/mol

C#CC[C@@H]1COC(=O)[C@H]1COC
→ C=C=C.COCC1=CCOC1=O: barrier 54.2 ± 0.5 kcal/mol, ΔE = +20.6 ± 0.5 kcal/mol
→ C#CCC1COC(O)=C1COC: barrier 80.1 ± 0.5 kcal/mol, ΔE = +22.9 ± 0.5 kcal/mol
→ C#CC[C@H](C=O)[C@@H](C=O)COC: barrier 83.2 ± 0.5 kcal/mol, ΔE = +24.1 ± 0.5 kcal/mol
→ C.C#CC[C@@H]1COC(=O)[C@H]1C=O: barrier 90.5 ± 2.1 kcal/mol, ΔE = +1.2 ± 0.5 kcal/mol
→ C#CCC(=C)C(COC)C(=O)O: barrier 92.5 ± 0.5 kcal/mol, ΔE = +9.7 ± 0.5 kcal/mol

C#CC[C@@H]1C(=O)OC[C@H]1C(=O)OC
→ C=C=C.COC(=O)C1=CC(=O)OC1: barrier 51.4 ± 0.5 kcal/mol, ΔE = +21.0 ± 0.5 kcal/mol
→ C#CC[C@H](C=O)[C@@H](C=O)C(=O)OC: barrier 84.5 ± 0.5 kcal/mol, ΔE = +24.4 ± 0.5 kcal/mol
→ COC(=O)C1COC2=C1CC=CO2: barrier 100.7 ± 0.6 kcal/mol, ΔE = -1.4 ± 0.6 kcal/mol